Reactions found by calculation (electronic energies, gas phase; reactants and products apart)

reactant: CCNC(C)[OH:1].CN1C[B:3](N)[CH2:2]1
product: CCNC(C)[O:1][B:3](N)CN(C)[CH3:2]
bonds: broken O1–H4, C2–B3; formed O1–B3, H4–C2
barrier: 127 ± 4 kJ/mol
reaction energy: -231 ± 4 kJ/mol

reactant: CC[NH:1][CH:2](C)[OH:3].CN1CB(N)C1
product: CC/[N:1]=[CH:2]/C.CN1CB(N)C1.[OH2:3]
bonds: broken N1–H4, C2–O3; formed O3–H4
barrier: 143 ± 4 kJ/mol
reaction energy: 41 ± 4 kJ/mol

reactant: O=N[C@:1]12[CH2:2][C@H:3]1[N:4]2Cl
product: O=N[C:1](=[CH2:2])/[CH:3]=[N:4]/Cl
bonds: broken C1–N4, C2–C3
barrier: 82 ± 9 kJ/mol
reaction energy: -191 ± 2 kJ/mol

reactant: O=[N:1][C@:2]12C[C@H:3]1[N:4]2[Cl:5]
product: [O-][N:1]([C:2]1=[N+:4]=[CH:3]C1)[Cl:5]
bonds: broken C2–C3, N4–Cl5; formed N1–Cl5
barrier: 117 ± 3 kJ/mol
reaction energy: -149 ± 2 kJ/mol

reactant: CC(C)[CH:1]([NH2:2])[CH2:3]BO
product: CC(C)/[CH:1]=[CH:3]/BO.[NH3:2]
bonds: broken C1–N2, C3–H4; formed N2–H4
barrier: 222 ± 2 kJ/mol
reaction energy: 42 ± 2 kJ/mol

reactant: CC(C)[CH:1]([NH2:2])[CH2:3]BO
product: CC(C)/[CH:1]=[CH:3]\BO.[NH3:2]
bonds: broken C1–N2, C3–H4; formed N2–H4
barrier: 230 ± 2 kJ/mol
reaction energy: 50 ± 2 kJ/mol

reactant: CC(C)[CH:1]([NH2:2])[CH2:3]BO
product: CC(C)[CH:1]=[NH:2].OB[CH3:3]
bonds: broken C1–C3, N2–H4; formed C3–H4
barrier: 294 ± 2 kJ/mol
reaction energy: 63 ± 2 kJ/mol

reactant: C[CH:1](C)[CH:2](CBO)[NH2:3]
product: C[C:1](C)=[CH:2]CBO.[NH3:3]
bonds: broken C1–H4, C2–N3; formed N3–H4
barrier: 313 ± 2 kJ/mol
reaction energy: 44 ± 2 kJ/mol

reactant: C[CH:1](C)[CH:2](CBO)[NH2:3]
product: C[CH2:1]C.OBC[CH:2]=[NH:3]
bonds: broken C1–C2, N3–H4; formed C1–H4
barrier: 394 ± 2 kJ/mol
reaction energy: 52 ± 2 kJ/mol